Calculated reaction energies (electronic energies, gas phase; products apart; closed-shell steps only; machine-learned potential, ±0.6 kcal/mol)

reaction, reaction energy (kcal/mol)
C[C@@H]1C[C@H](O)[C@@H](C)NO1 -> CC(=O)C[C@H](O)[C@@H](C)N | -35
C[C@@H]1C[C@H](O)[C@@H](C)NO1 -> C=CC[C@H](O)[C@@H](C)NO | +17
C[C@@H]1C[C@H](O)[C@@H](C)NO1 -> CC1=CCC(C)ON1.O | +11
C[C@@H]1C[C@H](O)[C@@H](C)NO1 -> C[C@@H]1C[C@H](O)[C@](C)(N)O1 | -38
C[C@@H]1C[C@H](O)[C@@H](C)NO1 -> C/C=C/[C@H](O)[C@@H](C)NO | +14
C[C@@H]1C[C@H](O)[C@@H](C)NO1 -> CN[C@H]1O[C@H](C)C[C@@H]1O | -24
C[C@@H]1C[C@H](O)[C@@H](C)NO1 -> CCNOC(C)CC=O | +13